Calculated reactions, lowest barriers found (gas phase, electronic energies; relative to separate molecules; ±0.03 eV)

{"reactant": "C=C=CC(C)=O.C=CN(C)C", "reactions_ev": [{"product": "C=C=CC(=C)OC(C)N(C)C", "reaction_energy": -0.19, "barrier": 1.42, "type": "addition"}]}


{"reactant": "C=C=CC.c1c[nH]cn1", "reactions_ev": [{"product": "C/C=C1/C[C@H]2C=N[C@@H]1N2", "reaction_energy": -0.68, "barrier": 1.23, "type": "[4+2] cycloaddition"}, {"product": "C/C=C\\CC1C=NC=N1", "reaction_energy": -0.84, "barrier": 2.08, "type": "addition"}, {"product": "C/C=C(\\C)C1C=NC=N1", "reaction_energy": -0.89, "barrier": 2.09, "type": "addition"}, {"product": "C=C[C@H](C)[C@H]1C=NC=N1", "reaction_energy": -0.82, "barrier": 2.17, "type": "addition"}, {"product": "C=C=C(C)C1N=CCN1", "reaction_energy": 0.11, "barrier": 2.51, "type": "addition"}]}